Loss of propene: 8 computed examples (electronic energies, gas phase; products apart; closed-shell steps only)

barrier, reaction energy in kcal/mol
CCCSC(=C=C=O)C(=S)Br → C=CC.O=C=CC(=S)C(=S)Br: 37.7 ± 2.1, 8.8 ± 0.8
CC(C)N(O)C=O → C=CC.O/C=N/O: 58.8 ± 0.5, 31.2 ± 0.5
COCC#CC(C)C(C)C → C=CC.CC=C=CCOC: 60.9 ± 0.5, 25.2 ± 0.5
CC(C)OP(Cl)CN → C=CC.NCP(O)Cl: 62.9 ± 0.6, 15.1 ± 0.6
C=CC/N=C(\F)OCCC → C=CC.C=CC/N=C(/O)F: 69.3 ± 0.7, 16.2 ± 0.7
CCCOBOO → C=CC.OBOO: 70.1 ± 0.5, 13.0 ± 0.5
C=NC(OCCC)C(=C)Cl → C=CC.C=NC(O)C(=C)Cl: 70.4 ± 0.7, 14.9 ± 0.7
CCCSN(O)CN → C=CC.NCN(O)S: 79.3 ± 0.6, 23.9 ± 0.6